Calculated reactions (gas phase, no zero-point energy; closed-shell steps only)

CO[C@H:1]1[S:2]N=[C:3]2C[C@@H:4]12 → CO/[CH:1]=[CH:4]\C[C:3]#[N+][S-:2] (rearrangement): broken C1–S2, C3–C4; barrier 65 ± 3 kJ/mol, reaction energy -90 ± 3 kJ/mol

CCC#[C:1][C:2]#[N:3] → CCC#[C:1][N+:3]#[C-:2] ([1,2] shift of a group): broken C1–C2; formed C1–N3; barrier 279 ± 2 kJ/mol, reaction energy 121 ± 2 kJ/mol

N#C[C:3]#[C:2]C[CH3:1] → N#C[CH:3]=[C:2]1C[CH2:1]1 (rearrangement): broken C1–H4; formed C1–C2, C3–H4; barrier 367 ± 9 kJ/mol, reaction energy 24 ± 2 kJ/mol

C(C#[N:3])#[C:2]C[CH3:1] → C(=C=[NH:3])=[C:2]1C[CH2:1]1 (rearrangement): broken C1–H4; formed C1–C2, N3–H4; barrier 427 ± 2 kJ/mol, reaction energy 186 ± 2 kJ/mol